Computed reactions and their energies (gas phase, electronic energies; reactants and products apart; closed-shell steps only; from a machine-learned potential)

reaction, reaction energy (kJ/mol)
C/C(=C/O)P(C)OC(=O)NO>>CC(C=O)P(C)O/C(O)=N/O  12 ± 3
C/C(=C/O)P(C)OC(=O)NO>>C/C(=C/O)P(C)O/C(O)=N\O  57 ± 3
C/C(=C/O)P(C)OC(=O)NO>>C.C/C(C=O)=P\OC(=O)NO  59 ± 3
C/C(=C/O)P(C)OC(=O)NO>>C/C(=C/O)P(C)O.O=C=NO  119 ± 3
C/C(=C/O)P(C)OC(=O)NO>>C=C1[C@H](O)O[C@H](NO)OP1C  84 ± 3
COC(=C=O)OC(C)=C=CS>>CC#CC(S)C(=O)C(=O)OC  -212 ± 3
COC(=C=O)OC(C)=C=CS>>CC#CC=S.COC(O)=C=O  80 ± 3
COC(=C=O)OC(C)=C=CS>>CO[C@]1(C=O)O[C@@]1(C)C#CS  -57 ± 3
O=C=C(Cl)C1=C(Cl)CC1Cl>>C=C(Cl)/C(=C/Cl)C(Cl)=C=O  -8 ± 3
O=C=C(Cl)C1=C(Cl)CC1Cl>>O=C1C(Cl)=C2[C@H](Cl)C[C@]12Cl  75 ± 3
O=C=C(Cl)C1=C(Cl)CC1Cl>>O=C/C(Cl)=C1/[C@@]2(Cl)C[C@@]12Cl  112 ± 3
O=C=C(Cl)C1=C(Cl)CC1Cl>>Cl.O=C=C(Cl)C1=CC=C1Cl  222 ± 3
O=C=C(Cl)C1=C(Cl)CC1Cl>>Cl.O=C=C=C1C(Cl)=CC1Cl  106 ± 3
O=C=C(Cl)C1=C(Cl)CC1Cl>>O=C/C(Cl)=C1\C(Cl)=CC1Cl  -10 ± 3
CNC(N)CCN>>CN.N=CCCN  63 ± 2
CNC(N)CCN>>C/N=C/CCN.N  41 ± 2
CNC(N)CCN>>C/N=C\CCN.N  57 ± 2
CNC(N)CCN>>C/N=C(\N)CCN.[H][H]  66 ± 2
CNC(N)CCN>>CNC(CN)CN  11 ± 2
FC#CN1CCCC1>>F/C=[C-]/[N+]1=CCCC1  -3 ± 2
FC#CN1CCCC1>>C=CCCNC#CF  54 ± 2
CCC(P)/C=C(\C)CO>>C/C=C/C(P)CC.C=O  86 ± 3
O=C1C=CSC1.S=C(S)C1CC1>>O=C1CSC(SC(=S)C2CC2)C1  -73 ± 4
O=C1C=CSC1.S=C(S)C1CC1>>OC1(SC(=S)C2CC2)C=CSC1  -31 ± 4
O=C1C=CSC1.S=C(S)C1CC1>>O=C1CSC(SC(S)=C2CC2)C1  16 ± 4
O=C1C=CSC1.S=C(S)C1CC1>>S[C@]1(C2CC2)SOC2=C[C@H]1SC2  260 ± 4
CC(C)=C=S.FC1CNCN1>>CC(C)=C(F)SC1CNCN1  -77 ± 3
CC(C)=C=S.FC1CNCN1>>CC(C)[C]SN1CNCC1F  102 ± 3
C1=NCCCS1.CSC(=O)CS>>CS[C@](O)(CS)[C@@H]1N=CCCS1  -10 ± 4
C1=NCCCS1.CSC(=O)CS>>CS[C@](O)(CS)[C@H]1N=CCCS1  -12 ± 4
C1=NCCCS1.CSC(=O)CS>>CSC(=O)CS/C=N\CCCS  -7 ± 4
C1=NCCCS1.CSC(=O)CS>>CS[C@H](CS)O[C@H]1N=CCCS1  35 ± 4
C1=NCCCS1.CSC(=O)CS>>CSC(=O)CSN1CCCSC1  -14 ± 4
B[C@H]1NC[C@@H]1C.S=CC1NS1>>CC1CNC1[BH2-][S+]1NC1C=S  -77 ± 3
C/N=C1/NOCCS1>>CNC1=NOCCS1  -22 ± 2
C/N=C1/NOCCS1>>CNC(=N)SCC=O  -160 ± 2
C/N=C1/NOCCS1>>CN=C=NOCCS  90 ± 2
C/N=C1/NOCCS1>>C=CS/C(=N\C)NO  45 ± 2
O=CC1=C(Cl)C1>>ClC1=C=COC1  58 ± 2
O=CC1=C(Cl)C1>>O=CC#CCCl  -68 ± 2
O=CC1=C(Cl)C1>>CC(Cl)=C=C=O  -109 ± 2
O=CC1=C(Cl)C1>>O/C=C1C=C\1Cl  74 ± 2
O=CC1=C(Cl)C1>>ClC1=CC1.[C-]#[O+]  9 ± 2